Calculated reactions, lowest barriers found (gas phase, no zero-point energy; reactants and products apart; closed-shell steps only)

From O[C@H]1C=C[C@@H]1P.SC(Cl)C1=CC1
1. O[C@@H]1C(P)=C[C@@H]1[C@@H]1C[C@H]1[C@H](S)Cl; Ea = 19.2 ± 0.8 kcal/mol, ΔE = -57.3 ± 0.8 kcal/mol

* * *

From CC1=C(Cl)SNC1
1. CC1(C(=S)Cl)CN1; Ea = 57.0 ± 2.1 kcal/mol, ΔE = 10.2 ± 0.5 kcal/mol
2. CC1CN=S=C1Cl; Ea = 58.8 ± 0.5 kcal/mol, ΔE = 21.6 ± 0.5 kcal/mol
3. C/C(=C/N)C(=S)Cl; Ea = 69.6 ± 0.5 kcal/mol, ΔE = -13.3 ± 0.5 kcal/mol

* * *

From C[C@H](Cl)[C@@]1(O)CO1
1. CC(Cl)C(=O)CO; Ea = 42.4 ± 0.5 kcal/mol, ΔE = -17.8 ± 0.5 kcal/mol
2. COC(=O)C(C)Cl; Ea = 66.1 ± 0.5 kcal/mol, ΔE = -26.3 ± 0.5 kcal/mol

* * *

From CC(=N)CC(N)=O
1. C=C(N)O.CC#N; Ea = 45.4 ± 0.5 kcal/mol, ΔE = 30.3 ± 0.5 kcal/mol
2. CC(=N)CC(=N)O; Ea = 48.7 ± 0.5 kcal/mol, ΔE = 13.6 ± 0.5 kcal/mol
3. C=C(C)N.N=C=O; Ea = 54.2 ± 0.5 kcal/mol, ΔE = 20.9 ± 0.5 kcal/mol
4. CC(=N)/C=C(\N)O; Ea = 64.8 ± 0.5 kcal/mol, ΔE = 12.8 ± 0.5 kcal/mol
5. C=C(N)CC(N)=O; Ea = 68.8 ± 0.5 kcal/mol, ΔE = 3.7 ± 0.5 kcal/mol
6. CC(C)=N.N=C=O; Ea = 87.9 ± 0.5 kcal/mol, ΔE = 17.1 ± 0.5 kcal/mol
7. CC#N.CC(N)=O; Ea = 97.0 ± 0.6 kcal/mol, ΔE = 6.6 ± 0.5 kcal/mol